Loss of ammonia: 10 computed examples (electronic energies, gas phase; products apart; closed-shell steps only; ±3 kJ/mol)

reaction energy in kJ/mol
C=C(CCC)C(N)(O)CN → C=C(CCC)C(=O)CN.N: +28
C/C(CO)=N\OC(N)O → C/C(CO)=N\OC=O.N: +27
CC(C)CP(C)C(N)O → CC(C)CP(C)C=O.N: +44
CC[C@H](F)[C@H](S)[C@@](C)(N)O → CC[C@H](F)[C@H](S)C(C)=O.N: +22
C=C(C)C(C)(N)/C(F)=C/N → C=C(C)C(=C)/C(F)=C/N.N: +52
CCOC(O)(CC)CN → CCCC(=O)OCC.N: -35
C=C(C)C(C)(N)/C(F)=C/N → C=C(C)/C(C)=C(/F)C=N.N: +43
CCN(N)C(=O)SS → C/C=N/C(=O)SS.N: -16
N[C@H]1CN2C[C@@H]2O1 → C1=CN2CC2O1.N: +82
CN1CCC1(N)CF → CN1CC=C1CF.N: +110